Calculated reactions, lowest barriers found (electronic energies, gas phase; relative to separate molecules; from a machine-learned potential, ±0.8 kcal/mol)

# C=NC(=O)O.Cl/C(Br)=C1\CO1

| product | reaction energy (kcal/mol) | barrier (kcal/mol) | kind |
|---|---|---|---|
| OC1=NC[C@@](Cl)(Br)[C@]2(CO2)O1 | -41.2 | 20.1 | [4+2] cycloaddition |
| OC1=NC[C@@]2(CO2)[C@](Cl)(Br)O1 | -35.8 | 22.2 | [4+2] cycloaddition |
| OC(O)=NCC1O/C1=C(/Cl)Br | -18.7 | 42.4 | addition |